Computed reactions, easiest found (gas phase, no zero-point energy; machine-learned potential)

Start: S=C(Cl)OC1=C=NCC1

| product | barrier (kcal/mol) | reaction energy (kcal/mol) | kind |
|---|---|---|---|
| O=C1CCN=C1C(=S)Cl | 8.1 ± 2.1 | -83.3 ± 2.1 | [1,3] shift of a group |
| S=C1OC2(Cl)CCN=C12 | 32.1 ± 2.1 | -53.9 ± 2.1 |  |


Start: ClC1=NC2BCNC2=C1Br

| product | barrier (kcal/mol) | reaction energy (kcal/mol) | kind |
|---|---|---|---|
| ClC1=C(Br)C2NCBC2=N1 | 31.8 ± 0.7 | 15.4 ± 0.7 | [1,5] hydrogen shift |
| ClC1=C(Br)[C@]23NCB2[C@@H]3N1 | 81.0 ± 0.7 | 56.9 ± 0.7 |  |
| ClC1=C(Br)C2=NCBC2N1 | 96.8 ± 0.7 | 8.0 ± 0.7 | [1,5] hydrogen shift |


Start: [BH3-]/[O+]=C/C=C\P(C)C

| product | barrier (kcal/mol) | reaction energy (kcal/mol) | kind |
|---|---|---|---|
| BOC/C=C\P(C)C | 16.7 ± 0.6 | -34.7 ± 0.6 | [1,3] hydrogen shift |